Calculated barriers (gas phase, electronic energies; relative to separate molecules; closed-shell steps only)

reactant: C[C@@:2]1([OH:3])CCC(=[CH2:1])[C@@H:4]1C
product: C[C:2](CC/C([CH3:1])=[CH:4]/C)=[O:3]
bonds: broken C2–C4, O3–H5; formed C1–H5
barrier: 201 ± 2 kJ/mol

reactant: C=C1CC[C@@:1]([CH3:2])([OH:3])[C@H]1C
product: C=C1CC[C:1](=[CH2:2])C1C.[OH2:3]
bonds: broken C1–O3, C2–H4; formed O3–H4
barrier: 284 ± 2 kJ/mol

reactant: C=C1C[CH2:1][C@@:2](C)([OH:3])[C@H]1C
product: C=C1C[CH:1]=[C:2](C)C1C.[OH2:3]
bonds: broken C1–H4, C2–O3; formed O3–H4
barrier: 284 ± 2 kJ/mol

reactant: C=C1CC[C@@:1](C)([OH:2])[C@H:3]1C
product: C=C(CC[C:1](C)=[O:2])[CH2:3]C
bonds: broken C1–C3, O2–H4; formed C3–H4
barrier: 351 ± 2 kJ/mol

reactant: C=C1C[CH2:1][C@@:2](C)([OH:3])[C@H]1C
product: C=C(C[CH3:1])C(C)[C:2](C)=[O:3]
bonds: broken C1–C2, O3–H4; formed C1–H4
barrier: 352 ± 2 kJ/mol

reactant: C=C1CC[C@@:1]([CH3:2])([OH:3])[C@H]1C
product: C=C1CC[C:1](=[O:3])C1C.[CH4:2]
bonds: broken C1–C2, O3–H4; formed C2–H4
barrier: 377 ± 2 kJ/mol


reactant: C1SC1N[NH2:3].NCO[C:2](N)=[CH2:1]
product: NCO[C@@:2](N)([CH3:1])[NH:3]N[C@@H]1CS1
bonds: broken N3–H4; formed C1–H4, C2–N3
barrier: 215 ± 3 kJ/mol


reactant: CC[SiH2][CH:2](/C=[CH:1]/C)[CH2:3][CH3:4]
product: CC[SiH2]/[CH:2]=C/[CH2:1]C.[CH2:3]=[CH2:4]
bonds: broken C2–C3, C4–H5; formed C1–H5
barrier: 247 ± 3 kJ/mol

reactant: CC[SiH2][CH:2](/C=[CH:1]/C)[CH2:3][CH3:4]
product: CC[SiH2]/[CH:2]=C\[CH2:1]C.[CH2:3]=[CH2:4]
bonds: broken C2–C3, C4–H5; formed C1–H5
barrier: 250 ± 3 kJ/mol

reactant: CC[CH:2](/C=[CH:1]/C)[SiH2:3][CH2:4]C
product: CC/[CH:2]=C/[CH2:1]C.C[CH:4]=[SiH2:3]
bonds: broken C2–Si3, C4–H5; formed C1–H5
barrier: 253 ± 3 kJ/mol

reactant: CC[SiH2]C(C[CH3:3])/[CH:2]=[CH:1]/C
product: CC[SiH2][C@@H]1C[CH2:3][C@H:1](C)[CH2:2]1
bonds: broken C3–H4; formed C1–C3, C2–H4
barrier: 432 ± 3 kJ/mol


reactant: N#C/C([NH2:1])=[CH:2]/Cl
product: N#CC(=[NH:1])[CH2:2]Cl
bonds: broken N1–H3; formed C2–H3
barrier: 314 ± 2 kJ/mol

reactant: N#[C:3]/[C:2]([NH2:1])=[CH:4]/[Cl:5]
product: N#[C:3][CH:4]=[C:2]=[NH:1].[ClH:5]
bonds: broken N1–H6, C2–C3, C4–Cl5; formed C3–C4, Cl5–H6
barrier: 395 ± 2 kJ/mol

reactant: N/C([C:1]#[N:2])=[CH:3]\Cl
product: NC1=[C:3](Cl)[C:1]1=[NH:2]
bonds: broken C3–H4; formed C1–C3, N2–H4
barrier: 446 ± 2 kJ/mol


reactant: C[C@@]12C[C@]1([CH3:1])O2.OP1NC1[CH:3]=[O:2]
product: C[C@@]12C[C@]1([CH2:1][C@@H:3]([C@@H]1NP1O)[OH:2])O2
bonds: broken C1–H4; formed C1–C3, H4–O2
barrier: 321 ± 4 kJ/mol


reactant: CC/[CH:4]=[N:3]/[C:2](C)(N=[CH2:1])C(C)C
product: CC(C)/[C:2](C)=N/[CH3:1].CC[C:4]#[N:3]
bonds: broken C2–N3, C4–H5; formed C1–H5
barrier: 165 ± 3 kJ/mol

reactant: CC/C=N/[C:2](C)(N=[CH2:1])[CH:3](C)[CH3:4]
product: CC/C=N/[C:2](C)=N\[CH3:1].C[CH:3]=[CH2:4]
bonds: broken C2–C3, C4–H5; formed C1–H5
barrier: 224 ± 3 kJ/mol

reactant: C=N[C:1](C)(/N=[CH:2]/CC)[CH:3](C)[CH3:4]
product: C=N/[C:1](C)=N/[CH2:2]CC.C[CH:3]=[CH2:4]
bonds: broken C1–C3, C4–H5; formed C2–H5
barrier: 232 ± 3 kJ/mol

reactant: C=NC(C)(C(C)C)/[N:1]=C/[CH2:2]C
product: C=NC(C)(C(C)C)[NH:1]/C=[CH:2]/C
bonds: broken C2–H3; formed N1–H3
barrier: 280 ± 3 kJ/mol


reactant: C[C@H](O)/[CH:4]=N/[C@H:3](C)[CH2:2][CH3:1]
product: CC(O)[CH2:4]/N=[CH:3]/C.[CH2:1]=[CH2:2]
bonds: broken C1–H5, C2–C3; formed C4–H5
barrier: 253 ± 3 kJ/mol


reactant: PNC1=CC[O:3][CH:2]([NH2:1])C1
product: PN/C(=C/C[OH:3])C[CH:2]=[NH:1]
bonds: broken N1–H4, C2–O3; formed O3–H4
barrier: 239 ± 3 kJ/mol

reactant: N[CH:1]1[CH2:2]C(NP)=CC[O:3]1
product: N/[CH:1]=[CH:2]/C(=C\C[OH:3])NP
bonds: broken C1–O3, C2–H4; formed O3–H4
barrier: 279 ± 3 kJ/mol

reactant: N[CH:1]1[CH2:2]C(NP)=C[CH2:3][O:4]1
product: N[CH:1]=[O:4].PNC(C=[CH2:3])=[CH2:2]
bonds: broken C1–C2, C3–O4
barrier: 283 ± 3 kJ/mol

reactant: NC1OCC=[C:2]([NH:3]P)[CH2:1]1
product: NC(OCC=[C:2]=[N:3]P)[CH3:1]
bonds: broken C1–C2, N3–H4; formed C1–H4
barrier: 446 ± 3 kJ/mol


reactant: CO[C@]1(C)C[C@:1]2(C)C1=C[CH2:2]2
product: COC1(C)C[C:1](C)=C1C=[CH2:2]
bonds: broken C1–C2
barrier: 119 ± 2 kJ/mol

reactant: CO[C@:1]1(C)[CH2:2][C@@:3]2(C)CC=[C:4]12
product: CO[C:1](C)=[C:4]=CC[C:3](C)=[CH2:2]
bonds: broken C1–C2, C3–C4
barrier: 182 ± 9 kJ/mol

reactant: CO[C@]1(C)[CH2:1][C@@:2]2(C)[CH2:3]C=[C:4]12
product: CO[C@]1(C)[CH2:1][C@@:4]12C=[CH:3][C@H:2]2C
bonds: broken C1–C2, C3–H5; formed C1–C4, C2–H5
barrier: 296 ± 2 kJ/mol

reactant: C[C@]12CC=C1[C@:2](C)([O:1]C)[CH2:3]2
product: CC12CC=C1[C:2](C)=[CH:3]2.C[OH:1]
bonds: broken O1–C2, C3–H4; formed O1–H4
barrier: 308 ± 2 kJ/mol


reactant: CS[C@@H]1C[C@@H]1[OH:3].O[CH:1]1CN[PH:2]1
product: CS[C@@H]1C[C@@H]1[O:3][PH:2]NC[CH2:1]O
bonds: broken C1–P2, O3–H4; formed C1–H4, P2–O3
barrier: 208 ± 3 kJ/mol

reactant: CS[C@H:3]1[C@@H](O)[CH2:4]1.O[CH:1]1CN[PH:2]1
product: C/[S+]=[CH:3]/[C@@H](O)[CH2:4][C@@H:1](O)CN[PH-:2]
bonds: broken C1–P2, C3–C4; formed C1–C4
barrier: 356 ± 9 kJ/mol


reactant: COC[C@@H](F)[C@@H:1]([OH:2])[CH2:3][Cl:4]
product: COC[C@@H](F)[C@@H:1]([CH2:3][OH:2])[Cl:4]
bonds: broken C1–O2, C3–Cl4; formed C1–Cl4, O2–C3
barrier: 235 ± 3 kJ/mol

reactant: CO[CH2:1][C@H:2]([C@@H](O)CCl)[F:3]
product: CO/[CH:1]=[CH:2]\C(O)CCl.[FH:3]
bonds: broken C1–H4, C2–F3; formed F3–H4
barrier: 275 ± 3 kJ/mol

reactant: COC[C@@H:1]([F:2])[C@@H:3](O)CCl
product: COC/[CH:1]=[C:3](\O)CCl.[FH:2]
bonds: broken C1–F2, C3–H4; formed F2–H4
barrier: 282 ± 3 kJ/mol

reactant: COC[C@@H](F)[C@@H:1](O)[CH2:2][Cl:3]
product: COCC(F)[C:1](O)=[CH2:2].[ClH:3]
bonds: broken C1–H4, C2–Cl3; formed Cl3–H4
barrier: 288 ± 3 kJ/mol

reactant: C[O:1][CH2:2][C@@H:3](F)[C@@H](O)CCl
product: C[OH:1].OC(CCl)[C:3](F)=[CH2:2]
bonds: broken O1–C2, C3–H4; formed O1–H4
barrier: 332 ± 3 kJ/mol

reactant: COC[C@@H:1](F)[C@H:2](CCl)[OH:3]
product: COC/[C:1](F)=[CH:2]/CCl.[OH2:3]
bonds: broken C1–H4, C2–O3; formed O3–H4
barrier: 334 ± 3 kJ/mol


reactant: C[C:2](N)(C=[CH2:1])[P:3](ON)[CH3:4]
product: C/[C:2](N)=C\[CH3:1].NO[P:3]=[CH2:4]
bonds: broken C2–P3, C4–H5; formed C1–H5
barrier: 178 ± 3 kJ/mol

reactant: CP(O[NH2:3])C(C)(N)[CH:2]=[CH2:1]
product: CP1O[NH:3][CH2:1][CH2:2]C1(C)N
bonds: broken N3–H4; formed C1–N3, C2–H4
barrier: 243 ± 3 kJ/mol

reactant: C=[CH:1][C:2](C)(P(C)ON)[NH2:3]
product: C=[CH2:1].CP(ON)[C:2](C)=[NH:3]
bonds: broken C1–C2, N3–H4; formed C1–H4
barrier: 426 ± 3 kJ/mol